Calculated reactions, lowest barriers found (electronic energies, gas phase; products apart)

reactant: [SiH3]NC1=NCCO1
product: [SiH3]/N=C1/NCCO1
barrier: 53 ± 1 kcal/mol
reaction energy: 3 ± 1 kcal/mol

reactant: [SiH3]NC1=NCCO1
product: C/C=N\C(=O)N[SiH3]
barrier: 63 ± 1 kcal/mol
reaction energy: -6 ± 1 kcal/mol

reactant: [SiH3]NC1=NCCO1
product: OCCN=C=N[SiH3]
barrier: 65 ± 1 kcal/mol
reaction energy: 15 ± 1 kcal/mol

---

reactant: N=C(CC1CC1)C(=O)Cl
product: Cl.N#CCC1CC1.[C-]#[O+]
barrier: 37 ± 1 kcal/mol
reaction energy: 8 ± 1 kcal/mol

reactant: N=C(CC1CC1)C(=O)Cl
product: OC1(Cl)N=C1CC1CC1
barrier: 65 ± 2 kcal/mol
reaction energy: 33 ± 1 kcal/mol

reactant: N=C(CC1CC1)C(=O)Cl
product: C1=CC1.C=C(N)C(=O)Cl
barrier: 66 ± 1 kcal/mol
reaction energy: 51 ± 1 kcal/mol

reactant: N=C(CC1CC1)C(=O)Cl
product: N/C(=C/C1CC1)C(=O)Cl
barrier: 69 ± 1 kcal/mol
reaction energy: 1 ± 1 kcal/mol

reactant: N=C(CC1CC1)C(=O)Cl
product: CC1CC1.N#CC(=O)Cl
barrier: 104 ± 1 kcal/mol
reaction energy: 20 ± 1 kcal/mol